Calculated barriers (gas phase, no zero-point energy; relative to the pair in contact; ±0.4 kcal/mol)

reaction, barrier (kcal/mol)
CC#[O+].S[SiH2]Cl>>C/C(Cl)=[O+]/[SiH2]S  19.6